Computed activation energies (gas phase, no zero-point energy; relative to separate molecules; from a machine-learned potential, ±0.03 eV)

Reactions of C=CN1CC(O)(N=N)C1=C

| product | barrier (eV) | kind |
|---|---|---|
| C=CN1CC(O)=C1C.N#N | 0.95 | loss of nitrogen |
| C=C[N+]1=C(C)C([O-])(N=N)C1 | 2.31 | [1,4] hydrogen shift |
| C=C(O)N=N.C=C=NC=C | 2.66 | retro-[2+2] cycloaddition |
| C=CN(C)C(=C)C(=O)N=N | 3.76 |  |


Reactions of OC#CCN(O)CNS

| product | barrier (eV) | kind |
|---|---|---|
| O=C=CC[NH+]([O-])CNS | 1.86 |  |
| C=C=CO.O/N=C/NS | 1.96 |  |
| O.OC#C/C=N/CNS | 2.67 | loss of water |
| O=C=CCN(O)CNS | 2.80 |  |


Reactions of O=C1[C@@H](Cl)[C@@H]2CN12

| product | barrier (eV) | kind |
|---|---|---|
| O=C=NC/C=C/Cl | 1.00 |  |
| C1=NC1.O=C=CCl | 2.61 | retro-[2+2] cycloaddition |
| O=C1C(Cl)C2[CH-][NH+]12 | 2.70 | [1,2] hydrogen shift |
| O=C[C@@H](Cl)[C@@H]1C=N1 | 3.03 |  |
| O=C=C(Cl)C1CN1 | 3.75 |  |
| OC1=C(Cl)C2CN12 | 4.00 |  |


Reactions of CC#CC(N)Br.CPN(O)C=O

| product | barrier (eV) | kind |
|---|---|---|
| C/C(=C\C(N)Br)P(C)N(O)C=O | 1.72 | addition |